Isomers, calculated energies in kcal/mol (electronic energies, gas phase; best shapes found; ±0.6 kcal/mol)

CC/C(C)=C(\N)C=O  0.0
CC[C@H]1C[C@]1(N)C=O  11.4
C=C(CC)/C(N)=C\O  15.5
CC1(/C(N)=C/O)CC1  19.6
CC1(/C(N)=C\O)CC1  22.4
CCC1(C)OC=C1N  27.5
CC/C(C)=C1\NC1O  34.8

O/N=C(/[SiH3])Cc1ccc(F)cc1  0.0
FC1=C[C@H]2ON=C([SiH3])C[C@@H]2C=C1  26.3
O/N=C1\CC2=CC([SiH2]1)C(F)=CC2  43.8
O=N[C@]1([SiH3])C[C@@]12C=CC(F)=CC2  51.2

CCCC1=NOC(C)C1  0.0
C=CC/C(CCC)=N\O  14.9
C=CC/C(CCC)=[NH+]\[O-]  25.0

NP1[C@@H](C[SiH3])C(=O)[C@H]1Cl  0.0
NP1C(=O)[C@H](Cl)[C@@H]1C[SiH3]  6.7
NP(/C=C/[SiH3])C(=O)CCl  9.3
NP1CC([SiH3])O/C1=C\Cl  11.0